Loss of fluoromethane, calculated (gas phase, electronic energies; products apart; closed-shell steps only; machine-learned potential)

(reaction energy, barrier; kcal/mol)
- C/N=C/C(N)CF → C/N=C/C=N.CF: 20.3 ± 0.5, 74.9 ± 2.1
- COC(F)(N=O)C1CC1 → CF.O=NC(=O)C1CC1: 11.0 ± 2.1, 76.0 ± 0.7
- CSC(=N)CF → CF.CSC#N: 14.5 ± 0.4, 86.3 ± 0.5
- N=C(CF)Cc1cccs1 → CF.N#CCc1cccs1: 9.0 ± 0.7, 87.9 ± 0.7
- N=C(CF)CC(F)F → CF.N#CCC(F)F: 10.6 ± 0.6, 90.2 ± 0.6
- CC(C)(C)CC(=N)CF → CC(C)(C)CC#N.CF: 5.0 ± 0.6, 103.2 ± 0.6